[R]C1=CC(=O)C=CC1=O with acetaldehyde enolate (addition): calculated barriers for 5 substituents R (gas phase, no zero-point energy; relative to the pair in contact; lowest routes found; machine-learned potential)

R = methoxy: C=C[O-].COC1=CC(=O)C=CC1=O → C=COC1C(=O)C=CC([O-])=C1OC

barrier, reaction energy (kcal/mol)
- methylthio  5.5 ± 0.9  0.0 ± 0.9
- methoxycarbonyl  1.0 ± 0.6  -6.7 ± 0.6
- 2-furyl  2.8 ± 0.6  -6.2 ± 0.6
- trifluoromethyl  4.0 ± 1.1  -3.7 ± 1.1
- methoxy  16.1 ± 0.5  7.2 ± 0.5